Calculated reaction energies (gas phase, no zero-point energy; products apart, ions in contact; closed-shell steps only)

Start: COCC(Cl)(OC)OCBr
- CO/C=C(/OC)OCBr.Cl: ΔE = +90 ± 3 kJ/mol  (loss of hydrogen chloride)
- CO/C=C(\OC)OCBr.Cl: ΔE = +107 ± 3 kJ/mol  (loss of hydrogen chloride)
- COCBr.COCC(=O)Cl: ΔE = +6 ± 3 kJ/mol

Start: C=C(C)/C=C(/N)Cl
- C=C(C)C=C=N.Cl: ΔE = +83 ± 2 kJ/mol  (loss of hydrogen chloride)
- CC1=CC(N)(Cl)C1: ΔE = +20 ± 2 kJ/mol  (ring closure (ring of 4))
- C=C(C)CC(=N)Cl: ΔE = -28 ± 2 kJ/mol  ([1,3] hydrogen shift)

Start: CCCONC(C)=S
- CCCO/N=C(\C)S: ΔE = 0 ± 2 kJ/mol  ([1,3] hydrogen shift)
- CC(=N)S.CCC=O: ΔE = -91 ± 2 kJ/mol
- C=C1NS1.CCCO: ΔE = +90 ± 2 kJ/mol
- C.CCCON=C=S: ΔE = +91 ± 2 kJ/mol  (loss of methane)

Start: C=CC(OC(=O)CCl)c1ccccc1
- O=C(CCl)OC/C=C/c1ccccc1: ΔE = -11 ± 4 kJ/mol  ([3,3] sigmatropic shift)

Start: CC1(C)O[C@H](N)O[C@H]1F
- CC(C)(O)C(F)OC=N: ΔE = +33 ± 3 kJ/mol
- CC(C)(OC=N)C(O)F: ΔE = +19 ± 3 kJ/mol
- C=C(C)[C@H](F)O[C@@H](N)O: ΔE = +57 ± 3 kJ/mol

Start: C=CC(OC(C)=O)C(=O)O
- C=C[C@H]1O[C@](C)(O)OC1=O: ΔE = +32 ± 2 kJ/mol
- C/C=C/OC(C)=O.O=C=O: ΔE = -36 ± 2 kJ/mol  (loss of carbon dioxide)
- CC(=O)OC/C=C/C(=O)O: ΔE = -16 ± 2 kJ/mol  ([3,3] sigmatropic shift)
- C=CCOC(C)=O.O=C=O: ΔE = -26 ± 2 kJ/mol  (loss of carbon dioxide)
- C=CC1OC(=C)OC1(O)O: ΔE = +128 ± 2 kJ/mol
- C=C=O.C=CC(O)C(=O)O: ΔE = +155 ± 2 kJ/mol  (loss of ketene)
- CC(=O)OC1CCOC1=O: ΔE = -29 ± 2 kJ/mol
- C=CC(=C=O)OC(C)=O.O: ΔE = +164 ± 2 kJ/mol  (loss of water)

Start: NC1=C=CC(OP)=CO1
- NC#C/C=C(\C=O)OP: ΔE = -28 ± 3 kJ/mol  (ring opening)
- N=c1ccc(OP)co1: ΔE = -173 ± 3 kJ/mol  ([1,3] hydrogen shift)

Start: CC(N)C#CNC(O)O
- CC(N)C=C=N.O=CO: ΔE = -50 ± 3 kJ/mol  (loss of formic acid)
- CC(N)C#CNC=O.O: ΔE = -1 ± 3 kJ/mol  (loss of water)
- CC(N)C#CN.O=CO: ΔE = 0 ± 3 kJ/mol  (loss of formic acid)
- CC([NH3+])C#C[N-]C(O)O: ΔE = +124 ± 3 kJ/mol  ([1,5] hydrogen shift)
- CC(N)C#C/N=C\O.O: ΔE = +23 ± 3 kJ/mol  (loss of water)
- CC(N)C#C/N=C/O.O: ΔE = +26 ± 3 kJ/mol  (loss of water)
- C#CNC(O)O.CC=N: ΔE = +85 ± 3 kJ/mol

Start: C=C1CC(=N)C(C)(C=O)C1
- C=C(C)CC(=N)C(=C)C=O: ΔE = +62 ± 3 kJ/mol
- C=C1C=C(C)C(=N)C1.C=O: ΔE = +82 ± 3 kJ/mol  (loss of formaldehyde)
- C=C(CC#[NH+])C/C(C)=C\[O-]: ΔE = +297 ± 9 kJ/mol  (ring opening)
- C=C(C)CC(C)(C#N)C=O: ΔE = +9 ± 3 kJ/mol

Start: C=CC(O)OC(=O)CCCO
- C=C[C@H](O)O[C@@]1(O)CCCO1: ΔE = +31 ± 2 kJ/mol
- O=C(CCCO)OC/C=C/O: ΔE = +18 ± 2 kJ/mol  ([3,3] sigmatropic shift)
- C=CC(O)O.O=C1CCCO1: ΔE = +31 ± 2 kJ/mol
- C[C@H]1O/C(=C\CCO)O[C@H]1O: ΔE = +43 ± 2 kJ/mol
- C=C.O=COC(=O)CCCO: ΔE = +67 ± 2 kJ/mol  (loss of ethylene)
- C=CC(O)OC(=O)CC.C=O: ΔE = +75 ± 2 kJ/mol  (loss of formaldehyde)

Start: COCO/C(CCN)=[S+]\C
- C=O.C=[O+]C(CCN)SC: ΔE = +146 ± 3 kJ/mol  (loss of formaldehyde)
- C/[S+]=C(/CCN)COCO: ΔE = +28 ± 3 kJ/mol
- CO[C]O/C(CCN)=[S+]\C.[H][H]: ΔE = +279 ± 3 kJ/mol  (loss of hydrogen)

Start: C=C(/C=C/C1CC1)c1ccc(F)cc1
- C=C(/C=C/C=C\C)c1ccc(F)cc1: ΔE = -48 ± 4 kJ/mol